Computed reactions and barriers (gas phase, electronic energies; closed-shell steps only; machine-learned potential, ±4 kJ/mol)

FC(F)(F)c1ccc([C@H:2]2CC[C@H:1]2[SH:3])cc1 → FC(F)(F)c1ccc([CH2:2]CC[CH:1]=[S:3])cc1 (rearrangement): broken C1–C2, S3–H4; formed C2–H4; Ea = 266 kJ/mol; ΔE = -18 kJ/mol

FC(F)(F)c1ccc([C@H]2C[CH2:1][C@H:2]2[SH:3])cc1 → FC(F)(F)c1ccc(C(C[CH3:1])[CH:2]=[S:3])cc1 (rearrangement): broken C1–C2, S3–H4; formed C1–H4; Ea = 292 kJ/mol; ΔE = -15 kJ/mol